Calculated reactions, lowest barriers found (gas phase, electronic energies; relative to the pair in contact; products in contact; closed-shell steps only; machine-learned potential, ±0.7 kcal/mol)

{
 "reactant": "C=[N+]([O-])O.O=C/C=C\\[S-]",
 "reactions_kcal_mol": [
  {
   "product": "C=NO.O=C/C=C(/O)[S-]",
   "barrier": 71.7,
   "reaction_energy": -45.2
  }
 ]
}